Calculated reactions, lowest barriers found (gas phase, electronic energies; reactants and products apart; closed-shell steps only; from a machine-learned potential, ±0.6 kcal/mol)

From CC(=O)OOCCl

| product | barrier (kcal/mol) | reaction energy (kcal/mol) |
|---|---|---|
| CC(=O)O.O=CCl | 32.9 | -61.1 |
| CC(=O)OCOCl | 51.5 | -19.3 |

From C/N=C(/S)NS.CC1([SiH3])CN1

| product | barrier (kcal/mol) | reaction energy (kcal/mol) |
|---|---|---|
| C/N=C(/S)N(S)CNC(C)[SiH3] | 67.9 | -21.6 |

From C/N=C\C#CC(O)F

| product | barrier (kcal/mol) | reaction energy (kcal/mol) |
|---|---|---|
| C=NC=C=CC(O)F | 41.6 | -1.0 |
| C/N=C\C#CC=O.F | 47.0 | 9.4 |
| CN=C=C=C=CO.F | 71.7 | 28.8 |
| C#C/C=N\C.O=CF | 78.6 | 5.8 |
| CNC=C=C=C(O)F | 83.5 | 12.6 |